Lowest calculated barriers found (electronic energies, gas phase; products apart; from a machine-learned potential, ±0.5 kcal/mol)

CN(C)CC(=S)Br
→ CN(C)[C@@H]1S[C@@H]1Br: reaction energy 2.4 kcal/mol, Ea = 42.8 kcal/mol
→ Br.CN(C)C=C=S: reaction energy 23.9 kcal/mol, Ea = 45.8 kcal/mol  (loss of hydrogen bromide)
→ C=C(S)Br.C=NC: reaction energy 20.6 kcal/mol, Ea = 49.8 kcal/mol
→ CN(C)/C=C(/S)Br: reaction energy 2.9 kcal/mol, Ea = 55.7 kcal/mol  ([1,3] hydrogen shift)
→ CN(C)C1(Br)CS1: reaction energy -3.2 kcal/mol, Ea = 57.8 kcal/mol
→ CN1CC(S)(Br)C1: reaction energy 6.1 kcal/mol, Ea = 77.2 kcal/mol

---

CC(S)C1=C2CNC=C2C1
→ C=C(C1=C=CNC1)C(C)S: reaction energy 14.6 kcal/mol, Ea = 45.7 kcal/mol  (ring opening)
→ C[C@@H](S)C1=C2[CH-][NH+]=C[C@@H]2C1: reaction energy 21.0 kcal/mol, Ea = 66.6 kcal/mol  (hydrogen shift)
→ C[C@@H](S)C1=C2CN[C@H]3[C@@H]2[C@@H]13: reaction energy 29.2 kcal/mol, Ea = 74.9 kcal/mol

---

CNC1(F)CC=N1
→ C=C/N=C(/F)NC: reaction energy -11.3 kcal/mol, Ea = 31.9 kcal/mol  (ring opening)
→ C/N=C1/CC=N1.F: reaction energy 12.6 kcal/mol, Ea = 41.4 kcal/mol  (loss of hydrogen fluoride)
→ C/N=C1\CC=N1.F: reaction energy 14.2 kcal/mol, Ea = 48.2 kcal/mol  (loss of hydrogen fluoride)
→ C=N.FC1=NCC1: reaction energy 21.2 kcal/mol, Ea = 48.5 kcal/mol
→ C#N.C=C(F)NC: reaction energy 3.7 kcal/mol, Ea = 52.5 kcal/mol  (retro-[2+2] cycloaddition)